Lowest calculated barriers found (gas phase, no zero-point energy; relative to separate molecules; products apart, ions in contact; from a machine-learned potential)

**CCPC(=O)Br.S=C1C=CPC1**

| product | barrier (kJ/mol) | reaction energy (kJ/mol) | kind |
|---|---|---|---|
| CCP[C@]1(Br)OSC2=C[C@@H]1PC2 | 187 ± 4 | 174 ± 4 | [4+2] cycloaddition |

---

**C#CC(N)(CC)N=O**

| product | barrier (kJ/mol) | reaction energy (kJ/mol) | kind |
|---|---|---|---|
| CCC(N)=C=CN=O | 106 ± 2 | -17 ± 2 | [1,3] shift of a group |
| C#CC(=N)CC.N=O | 171 ± 9 | 94 ± 9 |  |
| C#C/C(N)=C\C.N=O | 181 ± 2 | 102 ± 9 |  |
| CCc1conc1N | 189 ± 2 | -267 ± 2 |  |
| C#C/C(N)=N\O.C=C | 190 ± 2 | 36 ± 2 | loss of ethylene |
| C#C[C@]1(N)[C@H](C)N1O | 295 ± 2 | 30 ± 2 |  |

---

**C1=NOPC1.CN(S)CCCl**

| product | barrier (kJ/mol) | reaction energy (kJ/mol) | kind |
|---|---|---|---|
| C[N+](=S)CCCl.N=CCP[O-] | 124 ± 9 | -8 ± 9 |  |
| CN(CCCl)SN1CCPO1 | 159 ± 9 | -33 ± 3 | addition |

---

**C[C@]1(F)[C@@H](F)[C@]2(S)N[C@H]12**

| product | barrier (kJ/mol) | reaction energy (kJ/mol) | kind |
|---|---|---|---|
| C[C@@]1(F)[C@@H](N)C(=S)[C@@H]1F | 158 ± 3 | -68 ± 3 |  |